Calculated reactions and barriers (electronic energies, gas phase; reactants and products apart; ±0.6 kcal/mol)

CP(C)C[CH:1]=[C:2]=O.[SiH4:3] → CP(C)C[CH:1]([CH:2]=O)[SiH3:3] (addition): broken Si3–H4; formed C1–Si3, C2–H4; barrier 26.8 kcal/mol   ΔE -29.9 kcal/mol

CP(C)CC=[C:1]=[O:2].[SiH4:3] → CP(C)C/C=[CH:1]\[O:2][SiH3:3] (addition): broken Si3–H4; formed C1–H4, O2–Si3; barrier 27.5 kcal/mol   ΔE -44.2 kcal/mol

CP(C)C[CH:1]=C=[O:2].[SiH4:3] → CP(C)C[CH2:1][C][O:2][SiH3:3] (addition): broken Si3–H4; formed C1–H4, O2–Si3; barrier 41.0 kcal/mol   ΔE 13.5 kcal/mol

CP(C)C[CH:1]=C=O.[SiH4:2] → CP(C)C[C:1](=C=O)[SiH3:2].[H:3][H:4] (exchange): broken C1–H3, Si2–H4; formed C1–Si2, H3–H4; barrier 63.6 kcal/mol   ΔE -2.2 kcal/mol

* * *

O=[C:2]=[CH:1]CCCl.[SiH4:3] → O=[CH:2][CH:1](CCCl)[SiH3:3] (addition): broken Si3–H4; formed C1–Si3, C2–H4; barrier 27.4 kcal/mol   ΔE -30.3 kcal/mol